Easiest reactions found, calculated (gas phase, electronic energies; reactants and products apart; closed-shell steps only; from a machine-learned potential)

# C=C=C(O)[C@]1(C)C[C@H]1C
  C=CC(=O)[C@]1(C)C[C@H]1C   barrier 1.86 ± 0.02 eV; reaction energy -1.16 ± 0.02 eV  ([1,3] hydrogen shift)
  C=C/C(O)=C(/C)C(=C)C   barrier 2.27 ± 0.09 eV; reaction energy -1.06 ± 0.02 eV
  C=C1C(=O)C1(C)CCC   barrier 2.62 ± 0.02 eV; reaction energy 0.04 ± 0.02 eV
  C#C/C(O)=C(\C)C(C)C   barrier 3.09 ± 0.02 eV; reaction energy -0.40 ± 0.02 eV

# C=C[C@H]1CC[C@@H]1C(=C)C
  C=CC1CCC=C(C)C1   barrier 1.77 ± 0.09 eV; reaction energy -1.05 ± 0.02 eV  ([1,3] shift of a group)
  C=C=CCCC=C(C)C   barrier 2.75 ± 0.02 eV; reaction energy 0.35 ± 0.02 eV

# CP1C=NC1S.N/N=C1\N=NO1
  CP1OC(=N/N)/N=N\C=N/C1S   barrier 2.61 ± 0.05 eV; reaction energy -2.65 ± 0.04 eV

# C=C(C)C(CC)CN
  C=N.CCC=C(C)C   barrier 2.14 ± 0.02 eV; reaction energy 0.90 ± 0.02 eV
  C=C(C)C(=C)CC.N   barrier 3.18 ± 0.03 eV; reaction energy 0.43 ± 0.02 eV  (loss of ammonia)
  CC[C@H]1CNC[C@H]1C   barrier 4.28 ± 0.02 eV; reaction energy -0.35 ± 0.02 eV
  C=C(C)C(N)CCC   barrier 5.13 ± 0.02 eV; reaction energy -0.05 ± 0.02 eV